Calculated relative energies of isomers, kJ/mol (gas phase, electronic energies; best shapes found; ±3 kJ/mol)

isomer,energy
CC(=O)N(C)Cc1cccs1,0
CN1CC2(CC=CS2)CC1=O,2
C=C(O)N(C)Cc1cccs1,105
C=C1SC=CC1O/C(C)=N/C,155